Computed reactant, transition state and product (electronic energies, gas phase; ±0.4 kcal/mol)

CC[C@@]12OC[C@@H](O1)[C@H]2C → C/C=C(\CC)OCC=O

Start (Å)
C -0.36 2.58 -0.72
C -0.52 1.12 -1.10
C 0.20 0.21 -0.17
O 1.61 0.42 -0.17
C 2.00 -0.40 0.96
C 0.62 -0.94 1.32
O -0.16 0.30 1.23
C 0.06 -1.33 -0.07
C -1.35 -1.88 -0.07
H -0.93 3.22 -1.39
H -0.70 2.75 0.30
H 0.69 2.88 -0.78
H -0.14 0.93 -2.11
H -1.58 0.84 -1.09
H 2.70 -1.17 0.64
H 2.43 0.23 1.73
H 0.47 -1.51 2.23
H 0.73 -1.88 -0.72
H -1.98 -1.31 0.60
H -1.78 -1.83 -1.07
H -1.35 -2.92 0.23

Saddle point (Å), 32.5 kcal/mol above the start
C -0.18 2.50 -1.10
C -0.44 1.01 -1.29
C 0.32 0.15 -0.37
O 1.45 0.57 0.06
C 1.88 -0.33 1.14
C 0.53 -0.98 1.53
O -0.30 -0.11 2.09
C 0.00 -1.23 0.08
C -1.45 -1.63 0.01
H -0.80 3.08 -1.78
H -0.44 2.78 -0.08
H 0.86 2.75 -1.27
H -0.17 0.69 -2.31
H -1.49 0.76 -1.17
H 2.62 -1.02 0.72
H 2.31 0.31 1.91
H 0.74 -1.92 2.09
H 0.65 -1.90 -0.50
H -2.02 -0.97 0.66
H -1.84 -1.59 -1.01
H -1.57 -2.65 0.37

Product (Å), -2.3 kcal/mol from the start
C -0.76 2.19 -0.69
C -0.18 1.00 -1.46
C 0.29 -0.07 -0.53
O 1.54 0.27 -0.06
C 2.09 -0.51 0.95
C 1.46 -0.30 2.31
O 0.62 0.52 2.56
C -0.39 -1.17 -0.17
C -1.76 -1.53 -0.64
H -1.04 2.99 -1.37
H -1.65 1.89 -0.13
H -0.04 2.58 0.03
H 0.67 1.33 -2.05
H -0.92 0.61 -2.15
H 2.07 -1.58 0.72
H 3.14 -0.22 1.04
H 1.87 -0.96 3.10
H 0.04 -1.84 0.56
H -2.47 -1.53 0.19
H -2.14 -0.84 -1.39
H -1.77 -2.53 -1.07

Changing bonds at start, saddle and product (Å; atoms numbered as listed): C3–O7 1.45, 2.55, 3.16; C6–C8 1.54, 1.57, 3.21